Lowest calculated barriers found (gas phase, electronic energies; products apart; closed-shell steps only; ±0.7 kcal/mol)

reaction, barrier, reaction energy (kcal/mol)
CC#CC(CC)NNCN >> CC#CC(CC)N[N-]C[NH3+]  60.9  +60.0
CC#CC(CC)NNCN >> C=NNC(C#CC)CC.N  61.2  +8.9
CC#CC(CC)NNCN >> C=C.CC=C=CNNCN  64.2  +29.1
CC#CC(CC)NNCN >> C#CC.CC/C=N\NCN  70.9  +15.3
CC#CC(CC)NNCN >> CCC1C=C(C)NCNN1  92.3  -27.4